Lowest calculated barriers found (electronic energies, gas phase; reactants and products apart; from a machine-learned potential, ±0.8 kcal/mol)

Reactions of CC1=CNC1=O.CC1C(=N)N1O
→ CC1=CNC1=O.CC1C(=N)[NH+]1[O-]: barrier 33.2 kcal/mol   ΔE 24.3 kcal/mol
→ C[C@@H]1C(=N)N1O[C@@]1(C)CNC1=O: barrier 50.4 kcal/mol   ΔE -32.5 kcal/mol  (addition)